Addition, calculated (electronic energies, gas phase; relative to separate molecules; closed-shell steps only)

(barrier, reaction energy; kcal/mol)
BC.C1=CCCC1 → CBC1CCCC1: -5 ± 1, -31 ± 1
C#[N+][O-].SC1C=CCC1 → O/N=C\SC1C=CCC1: 16 ± 1, -33 ± 1
O=[O+][O-].OCC1C=CCC1 → OC[C@@H]1C=C[C@H](OOO)C1: 19 ± 2, -46 ± 1
CC1CSC1=S.CCC#CN → CCC(=C=N)S[C@@H]1SC[C@@H]1C: 22 ± 1, -21 ± 1
CC1=NC1C=N.CNC(Cl)N=O → CN/C(Cl)=N/O[C@@]1(C)N[C@@H]1C=N: 22 ± 1, -42 ± 1
C=P.ClCC1C=CCC1 → C=P[C@@H]1CCC[C@H]1CCl: 29 ± 1, -26 ± 1
CC1CSC1=S.CCC#CN → CCC#CN[C@@]1(S)SC[C@@H]1C: 30 ± 1, -7 ± 1
CC(S)Br.ClC1=COCC1 → C[C@@H](Br)S[C@H]1OCC[C@@H]1Cl: 35 ± 1, -25 ± 1
Br.FC(F)(F)C1C=CCC1 → FC(F)(F)[C@@H]1CCC[C@@H]1Br: 37 ± 1, -17 ± 1
FC(F)(F)OC1C=CCC1.Oc1ccccc1 → O=C1C=CC=C[C@@H]1[C@@H]1CCC[C@H]1OC(F)(F)F: 39 ± 1, -5 ± 1
Br.Clc1ccc(C2C=CCC2)cc1 → ClC1=CC[C@@](Br)([C@@H]2C=CCC2)C=C1: 40 ± 1, 12 ± 1
C=C1PC1C=S.Fn1sccc1=S → FN1SC=CC1(S)CC1=[PH]=C1C=S: 41 ± 1, -10 ± 1
C=CO.SC1C=CCC1 → OCCC1C=C(S)CC1: 42 ± 1, -22 ± 1
O=C(O)C1C=CCC1.O=CO → O=C(O)C1=CC(C(O)O)CC1: 42 ± 1, -6 ± 1
CC(=O)O.CCC1C=CCC1 → CC[C@@H]1CCC[C@@H]1OC(C)=O: 45 ± 1, -15 ± 1
C1=C[C@@H]([C@H]2CO2)CC1.NO → NO[C@@H]1CC[C@H]([C@H]2CO2)C1: 47 ± 1, -17 ± 1
BO.C[Si](C)(C)C1C=CCC1 → BO[C@@H]1CC[C@H]([Si](C)(C)C)C1: 49 ± 1, -14 ± 1
C#CCCNP.C=C(O)COF → C=C(CCNP)OC(=C)COF: 54 ± 1, -26 ± 1
CN.CP(C)C1C=CCC1 → CN[C@@H]1CCC[C@@H]1P(C)C: 55 ± 1, -16 ± 1
CCC1C=CCC1.CNC → CC[C@@H]1CCC[C@@H]1CNC: 58 ± 2, -22 ± 1
C1=CCCC1.O=[N+]([O-])O → [O-][NH+](O)OC1C=CCC1: 60 ± 1, 12 ± 1
CC(C)(C)C1C=CCC1.N → CC(C)(C)[C@@H]1CCC[C@@H]1N: 61 ± 1, -11 ± 1
Clc1ccc(C2C=CCC2)cc1.N → N[C@@H]1CC(Cl)=CC=C1[C@H]1C=CCC1: 69 ± 1, 17 ± 1
FC(F)(F)c1ccc(C2C=CCC2)cc1.O → O[C@@]1(C(F)(F)F)C=CC([C@@H]2C=CCC2)=CC1: 74 ± 1, 20 ± 1
C=P(C)(C)C.SC1C=CCC1 → C=P(C)(C)C[C@@H]1CC[C@@H](S)C1: 87 ± 1, -19 ± 1